Calculated relative energies of isomers, kcal/mol (gas phase, electronic energies; best shapes found; ±0.6 kcal/mol)

C/C=C(F)\C(C)=C\O  0.0
C=C/C(F)=C/C(C)O  1.2
C=C[C@@]1(F)[C@H](C)[C@@H]1O  17.4